[1,5] hydrogen shift, calculated (gas phase, no zero-point energy; closed-shell steps only; from a machine-learned potential, ±2 kJ/mol)

barrier in kJ/mol
- C/C(C1=C(F)CO1)=C(/O)F → C/C(C(=O)F)=C1\OCC1F: 94
- CC1=CCN=C1O → CC1=C(O)N=CC1: 145
- C=C1C=CC(/C(C)=N/C)CS1 → C/N=C(\C)C1=CC=C(C)SC1: 265
- N=C1C(N)=C1C=S → NC1=C(N)C1=C=S: 293
- C=NC1=NC(N)C1 → C/N=C1/CC(N)=N1: 338